Computed reactions, easiest found (electronic energies, gas phase; from a machine-learned potential)

reaction, reaction energy, barrier (kcal/mol)
COC1(C)[BH2-][O+]=CC1=O >> COC1(C)BOCC1=O  -41.8 ± 0.6  26.6 ± 0.7
COC1(C)[BH2-][O+]=CC1=O >> COC1(C)BOC=C1O  -30.9 ± 0.6  40.7 ± 2.1